Computed reactant, transition state and product (electronic energies, gas phase; machine-learned potential, ±0.6 kcal/mol)

CC1=C(C)C(C)(S)C1 → C=C(C)/C(C)=C(\C)S (ring opening)

Reactant (Å):
C -1.234 -1.982 1.201
C -0.452 -0.829 0.690
C 0.040 -0.482 -0.511
C 0.049 -1.075 -1.872
C 0.634 0.823 -0.007
C 0.044 2.094 -0.586
S 2.446 0.779 -0.172
C 0.080 0.402 1.394
H -2.171 -1.651 1.651
H -1.465 -2.688 0.405
H -0.674 -2.512 1.975
H -0.494 -2.019 -1.892
H 1.071 -1.260 -2.206
H -0.410 -0.400 -2.596
H -1.043 2.069 -0.497
H 0.413 2.971 -0.053
H 0.308 2.201 -1.637
H 2.690 1.993 0.339
H 0.851 0.224 2.143
H -0.675 1.082 1.795

Transition state (Å), 35.6 kcal/mol above it:
C -1.612 -1.695 0.863
C -0.475 -0.737 0.691
C 0.262 -0.465 -0.439
C 0.595 -1.364 -1.588
C 0.770 0.865 -0.232
C -0.099 2.097 -0.304
S 2.448 1.132 -0.732
C -0.005 0.157 1.693
H -2.453 -1.186 1.336
H -1.949 -2.096 -0.091
H -1.337 -2.529 1.509
H -0.061 -2.234 -1.581
H 1.621 -1.731 -1.522
H 0.493 -0.856 -2.546
H -1.124 1.849 -0.040
H 0.258 2.882 0.361
H -0.085 2.492 -1.326
H 2.386 2.458 -0.898
H 1.043 0.148 1.954
H -0.670 0.557 2.457

Product (Å), at -3.0 kcal/mol:
C -1.885 -1.254 0.299
C -0.665 -0.512 0.766
C 0.446 -0.374 -0.212
C 1.165 -1.642 -0.591
C 0.806 0.819 -0.714
C 0.140 2.130 -0.428
S 2.205 0.887 -1.799
C -0.570 -0.015 2.003
H -2.606 -1.371 1.106
H -2.362 -0.712 -0.520
H -1.631 -2.243 -0.082
H 0.552 -2.517 -0.386
H 2.087 -1.748 -0.016
H 1.432 -1.651 -1.648
H -0.770 1.986 0.150
H 0.803 2.789 0.133
H -0.114 2.635 -1.362
H 2.032 2.157 -2.175
H 0.317 0.514 2.324
H -1.374 -0.134 2.717

Changing bonds at start, saddle and product (Å; atoms numbered as listed): C5-C8 1.56, 2.19, 3.16